Calculated barriers (gas phase, no zero-point energy; closed-shell steps only; from a machine-learned potential)

Start: N#Cc1ccc(CP)cc1
  N#C[C@@H]1C=C[C@@]2(C=C1)CP2   Ea = 257 ± 3 kJ/mol
Start: C=C(C)CPCl
  CC1(C)CP1Cl   Ea = 186 ± 2 kJ/mol
  CC1CP(Cl)C1   Ea = 191 ± 2 kJ/mol
  C=C(C)C=P.Cl   Ea = 258 ± 2 kJ/mol
  C=C(C)PCCl   Ea = 311 ± 2 kJ/mol
Start: OCCCPOc1ccccc1
  O=C1C=CC=CC1.OCCC=P   Ea = 264 ± 4 kJ/mol
  C=CCPOc1ccccc1.O   Ea = 298 ± 4 kJ/mol
  CCCOPOc1ccccc1   Ea = 309 ± 4 kJ/mol
  O=PCCCO.c1ccccc1   Ea = 352 ± 4 kJ/mol
  C=O.CCPOc1ccccc1   Ea = 387 ± 4 kJ/mol
Start: O=CPCCl
  O/C=P/CCl   Ea = 204 ± 2 kJ/mol
  C=P.O=CCl   Ea = 220 ± 2 kJ/mol
  C=[PH](Cl)C=O   Ea = 221 ± 1 kJ/mol
  C=PC=O.Cl   Ea = 233 ± 2 kJ/mol
  ClCP1CO1   Ea = 259 ± 9 kJ/mol
  O=C=PCCl.[H][H]   Ea = 287 ± 2 kJ/mol
  P=COCCl   Ea = 310 ± 8 kJ/mol